Computed activation energies (electronic energies, gas phase; relative to separate molecules; closed-shell steps only; machine-learned potential)

Cl[C@H]1SC[C@:1]12N=C[CH2:2]2 → ClC1SC/[C:1]1=N/C=[CH2:2] (ring opening): broken C1-C2; Ea = 37.6 ± 0.6 kcal/mol

Cl[C@H]1SC[C@:1]12N=C[CH2:2]2 → ClC1SC/[C:1]1=N\C=[CH2:2] (ring opening): broken C1-C2; Ea = 37.6 ± 0.6 kcal/mol

Cl[C@H:1]1SC[C@:2]12N=C[CH2:3]2 → Cl[CH2:1]SC[C:2]1=[CH:3]C=N1 (rearrangement): broken C1-C2, C3-H4; formed C1-H4; Ea = 80.7 ± 2.1 kcal/mol

C[C@@H](C#CO)[C@@H:1]1[O:2][CH2:3][C@H:4]1C → CC(C#CO)/[CH:1]=[CH:4]/C.[O:2]=[CH2:3] (retro-[2+2] cycloaddition): broken C1-O2, C3-C4; Ea = 66.5 ± 0.4 kcal/mol

C[C@@H](C#CO)[C@@H]1[O:1]C[C@H:2]1C → C[C@@H](C#CO)[C@@H]1[OH+:1]C[C-:2]1C (hydrogen shift): broken C2-H3; formed O1-H3; Ea = 90.4 ± 0.4 kcal/mol

CC[C:1]1([CH2:2][CH2:3][Cl:4])OCCC[CH2:5]1 → CC[C:1]1=[CH:5]CCCO1.[CH2:2]=[CH2:3].[ClH:4] (fragmentation): broken C1-C2, C3-Cl4, C5-H6; formed Cl4-H6; Ea = 73.1 ± 0.8 kcal/mol

CCC1(CCCl)CC[CH2:1][CH2:2][O:3]1 → CCC(CCCl)(CC[CH:1]=[CH2:2])[OH:3] (rearrangement): broken C1-H4, C2-O3; formed O3-H4; Ea = 82.2 ± 0.8 kcal/mol

CC[C:1]1(CCCl)[CH2:2]CCC[O:3]1 → CC/[C:1](CCCl)=[CH:2]\CCC[OH:3] (rearrangement): broken C1-O3, C2-H4; formed O3-H4; Ea = 86.0 ± 0.8 kcal/mol

CC[C:1]1(CCCl)CCC[CH2:2][O:3]1 → CC[CH:1](CCCl)CCC[CH:2]=[O:3] (rearrangement): broken C1-O3, C2-H4; formed C1-H4; Ea = 90.3 ± 2.2 kcal/mol

CC[C:1]1([CH2:2]CCl)OCCC[CH2:3]1 → CC/[C:1](OCCC[CH3:3])=[CH:2]/CCl (rearrangement): broken C1-C3, C2-H4; formed C3-H4; Ea = 111.4 ± 0.8 kcal/mol

C[CH2:1][C:2]1([CH2:3]CCl)CCCCO1 → C[CH3:1].ClC/[CH:3]=[C:2]1/CCCCO1 (loss of ethane): broken C1-C2, C3-H4; formed C1-H4; Ea = 113.5 ± 0.8 kcal/mol

C1OC2C(=[CH:3]2)[CH2:4]1.CSN(C)[CH:1]=[O:2] → CSN(C)[C@@H:1]([OH:2])[C@H:3]1C2=[CH:4]CO[C@@H]21 (addition): broken C4-H5; formed C1-C3, O2-H5; Ea = 89.8 ± 2.2 kcal/mol

CN(C)C([NH2:3])=[O:4].CN[C:1](F)=[NH:2] → CN[C:1](F)([NH2:2])[O:4]C(N(C)C)=[NH:3] (addition): broken N3-H5; formed C1-O4, N2-H5; Ea = 21.7 ± 0.8 kcal/mol

CN(C)[C:3](N)=[O:4].C[NH:1]C(F)=[NH:2] → CN(C)[C:3](N)([NH:2]/C(F)=[N:1]\C)[OH:4] (addition): broken N1-H5; formed N2-C3, H5-O4; Ea = 37.9 ± 0.8 kcal/mol

C[C:1]1=C(O)[CH:2]=C=[N:3]1 → C[C:1]1=C(O)[CH:2]1C#[N:3] ([1,3] shift of a group): broken C1-N3; formed C1-C2; Ea = 20.3 ± 2.1 kcal/mol

CC1=C([OH:1])[CH:2]=C=N1 → CC1=C([O-:1])[CH2:2]C#[N+]1 ([1,3] hydrogen shift): broken O1-H3; formed C2-H3; Ea = 60.9 ± 2.1 kcal/mol

OC1=C([CH3:1])N=[C:2]=C1 → OC1=C[CH:2]=NC1=[CH2:1] ([1,5] hydrogen shift): broken C1-H3; formed C2-H3; Ea = 66.7 ± 2.1 kcal/mol

CC1=C([OH:1])C=[C:2]=N1 → CC1=N[CH:2]=CC1=[O:1] ([1,5] hydrogen shift): broken O1-H3; formed C2-H3; Ea = 68.8 ± 2.1 kcal/mol

C[C:3]1(C#[C:4]Cl)N[N:2]1[CH3:1] → C[C:3](=C=[CH:4]Cl)N[N:2]=[CH2:1] (rearrangement): broken C1-H5, N2-C3; formed C4-H5; Ea = 38.5 ± 0.6 kcal/mol

CC1(C#CCl)[N:2]([CH3:1])[NH:3]1 → CC(C#CCl)([N:2]=[CH2:1])[NH2:3] (rearrangement): broken C1-H4, N2-N3; formed N3-H4; Ea = 57.2 ± 2.1 kcal/mol

CN1[NH:1][C:2]1(C)[C:3]#CCl → CN1[N:1]=[C:2]1C.ClC#[CH:3] (fragmentation): broken N1-H4, C2-C3; formed C3-H4; Ea = 88.5 ± 0.6 kcal/mol

CC[O:1][CH:2](O)[SH:3] → CC[OH:1].O[CH:2]=[S:3] (loss of ethanol): broken O1-C2, S3-H4; formed O1-H4; Ea = 35.1 ± 0.4 kcal/mol

CCO[CH:1]([OH:2])[SH:3] → CCO[CH:1]=[O:2].[SH2:3] (loss of hydrogen sulfide): broken C1-S3, O2-H4; formed S3-H4; Ea = 35.2 ± 0.4 kcal/mol

CCO[CH:1]([OH:2])[SH:3] → CCO[CH:1]=[S:3].[OH2:2] (loss of water): broken C1-O2, S3-H4; formed O2-H4; Ea = 41.4 ± 0.4 kcal/mol

CC[O:1][CH:2](S)[OH:3] → CC[OH:1].S[CH:2]=[O:3] (loss of ethanol): broken O1-C2, O3-H4; formed O1-H4; Ea = 43.8 ± 0.4 kcal/mol

C/C(O)=[C:1](/[NH2:2])[Br:3] → CC(O)=[C:1]=[NH:2].[BrH:3] (loss of hydrogen bromide): broken C1-Br3, N2-H4; formed Br3-H4; Ea = 46.5 ± 0.5 kcal/mol

C/C(=C(\Br)[NH2:2])[OH:1] → CC(C(Br)=[NH:2])=[O:1].[H:3][H:4] (loss of hydrogen): broken O1-H3, N2-H4; formed H3-H4; Ea = 74.2 ± 0.4 kcal/mol

N/C(Br)=[C:2](/[CH3:1])[OH:3] → NC(Br)=[C:2]=[CH2:1].[OH2:3] (loss of water): broken C1-H4, C2-O3; formed O3-H4; Ea = 87.0 ± 0.4 kcal/mol

N[C:2](=[NH:1])[C:3](=O)[F:4] → N[C:2]#[N:1].[FH:4].[O+]#[C-:3] (fragmentation): broken N1-H5, C2-C3, C3-F4; formed F4-H5; Ea = 60.5 ± 0.4 kcal/mol

N=[C:1](N)[C:2](=O)[F:3] → N=[C:1](N)[F:3].[O+]#[C-:2] (loss of carbon monoxide): broken C1-C2, C2-F3; formed C1-F3; Ea = 64.9 ± 0.4 kcal/mol

O=C(F)[C:2](=[NH:1])[NH2:3] → O=C(F)[C:2]#[N:1].[NH3:3] (loss of ammonia): broken N1-H4, C2-N3; formed N3-H4; Ea = 66.9 ± 0.4 kcal/mol

F[C:3](C(=[NH:1])[NH2:2])=[O:4] → F[C:3]1([OH:4])C(=[NH:2])[NH:1]1 (rearrangement): broken N2-H5; formed N1-C3, O4-H5; Ea = 69.3 ± 0.4 kcal/mol

NC(=[NH:1])[C:2](F)=[O:3] → NC1=[N:1][C:2]1(F)[OH:3] (rearrangement): broken N1-H4; formed N1-C2, O3-H4; Ea = 70.3 ± 0.4 kcal/mol

CCC(C)/C=[C:1](/[CH2:2]N)[O:3]C → CCC(C)C=[C:1]=[CH:2]N.C[OH:3] (loss of methanol): broken C1-O3, C2-H4; formed O3-H4; Ea = 83.9 ± 0.7 kcal/mol

CCC(C)/C=[C:1](\OC)[CH2:2][NH2:3] → CCC(C)/C=[CH:1]\OC.[CH2:2]=[NH:3] (fragmentation): broken C1-C2, N3-H4; formed C1-H4; Ea = 105.5 ± 0.7 kcal/mol

CO/[C:3](CN)=[CH:2]\C(C)[CH2:1]C → CO[C@@H:3](CN)[CH:2]1[C@@H](C)[C@@H:1]1C (rearrangement): broken C1-H4; formed C1-C2, C3-H4; Ea = 109.6 ± 0.8 kcal/mol

N[C:2]1([CH3:1])C2(NCN2)[PH:3]1 → N[C:2](C1([PH2:3])NCN1)=[CH2:1] (rearrangement): broken C1-H4, C2-P3; formed P3-H4; Ea = 41.0 ± 0.6 kcal/mol

C[C:1]1([NH2:2])C2(NCN2)[PH:3]1 → C[C:1](C1([PH2:3])NCN1)=[NH:2] (rearrangement): broken C1-P3, N2-H4; formed P3-H4; Ea = 46.3 ± 2.1 kcal/mol

CC1(N)[PH:1][C:2]12NC[NH:3]2 → CC1(N)[P:1]=[C:2]1NC[NH2:3] (rearrangement): broken P1-H4, C2-N3; formed N3-H4; Ea = 49.4 ± 0.6 kcal/mol